Computed reactions and their energies (electronic energies, gas phase; reactants and products apart; closed-shell steps only; machine-learned potential)

# CC(=O)OCC(C)C=O

| product | reaction energy (kcal/mol) | kind |
|---|---|---|
| C=C(C)C=O.CC(=O)O | 9.5 ± 0.4 | loss of acetic acid |
| CC1=COC(C)(O)OC1 | 11.8 ± 0.4 |  |
| C[C@@H]1OC[C@H](C)C(=O)O1 | -2.1 ± 0.4 |  |
| C=C(O)OCC(C)C=O | 27.3 ± 0.4 | [1,3] hydrogen shift |
| C=C=O.CC(C=O)CO | 38.5 ± 0.4 | loss of ketene |
| CC(=O)CC(C=O)CO | 12.2 ± 0.4 |  |

# NN1O[C@@H]2C[Si@@H]2O1

| product | reaction energy (kcal/mol) | kind |
|---|---|---|
| [NH2+]=NO[SiH-]CC=O | -16.5 ± 2.1 |  |

# C#C[C@@H](C)[C@@]1(CC)NC1(C)C

| product | reaction energy (kcal/mol) | kind |
|---|---|---|
| CC=C=CNC(CC)=C(C)C | -8.1 ± 0.8 |  |
| C.C#C[C@@H](C)[C@@]1(CC)N=C1C | 20.8 ± 0.8 | loss of methane |

# C=C(C)C(CC)NC(C)C

| product | reaction energy (kcal/mol) | kind |
|---|---|---|
| CC[C@@H]1N[C@@H](C)CC1(C)C | -16.9 ± 0.7 |  |
| CC[C@@H]1NC(C)(C)C[C@@H]1C | -17.1 ± 0.7 |  |
| C=C(C)/C=N/C(C)C.CC | 10.4 ± 0.7 | loss of ethane |

# CC1=N[C@@H](C=O)O[C@]1(F)Cl

| product | reaction energy (kcal/mol) | kind |
|---|---|---|
| CC(Cl)(/N=C/C=O)C(=O)F | -1.4 ± 0.7 |  |
| Cc1nc(C=O)oc1F.Cl | 6.9 ± 0.7 | loss of hydrogen chloride |
| C[C@]12N=C[C@H](O[C@]1(F)Cl)O2 | 8.2 ± 0.7 |  |
| C=C1N2[C@H](O[C@]1(F)Cl)[C@@H]2O | 33.3 ± 0.7 |  |
| C/C(=N/C=C=O)C(O)(F)Cl | 16.3 ± 0.7 |  |
| CC1=N/C(=C\O)OC1(F)Cl | 2.2 ± 0.7 | [1,3] hydrogen shift |
| C[C@]1(C=O)N=CO[C@]1(F)Cl | -0.8 ± 0.7 | [1,3] shift of a group |
| C=C1N[C@@H](C=O)O[C@]1(F)Cl | 12.6 ± 0.7 | [1,3] hydrogen shift |

# CBCONC.N#CN/C=C\O

| product | reaction energy (kcal/mol) | kind |
|---|---|---|
| CNOCB(C)/N=C/N/C=C\O | -51.4 ± 0.8 | addition |
| CNOC[BH-](C)N=C=[NH+]CC=O | -19.7 ± 0.8 |  |
| C#[N+][BH-](C)CONC.N=CC=O | 2.7 ± 0.8 |  |

# N#CCCC(=S)Br

| product | reaction energy (kcal/mol) | kind |
|---|---|---|
| N#CCC[C]SBr | 21.9 ± 0.5 | [1,2] shift of a group |
| Br.N#CCC=C=S | 24.8 ± 0.5 | loss of hydrogen bromide |
| C=C=NSC(=C)Br | 40.6 ± 0.5 | [3,3] sigmatropic shift |
| N#CC/C=C(/S)Br | 6.0 ± 0.5 | [1,3] hydrogen shift |

# C=C1N=CN[C@@H](O)[C@@]1(C)Br

| product | reaction energy (kcal/mol) | kind |
|---|---|---|
| C/C(Br)=C(C)\N=C/NC=O | 7.2 ± 0.7 |  |
| C=C(NC=N)C(C)(Br)C=O | 14.9 ± 0.7 |  |
| C=C(/N=C\N)C(C)(Br)C=O | 11.8 ± 0.7 |  |
| C=C1N=CN=CC1(C)Br.O | 20.6 ± 0.7 | loss of water |
| C/C(Br)=C/O.C=C=NC=N | 54.0 ± 0.7 | retro-[4+2] cycloaddition |

# CN1C=NO1

| product | reaction energy (kcal/mol) | kind |
|---|---|---|
| C/N=C/N=O | -21.5 ± 2.0 | ring opening |
| CN1[C-]=[NH+]O1 | 31.4 ± 0.4 | [1,2] hydrogen shift |

# CSC(=O)C(=N)[C@@H](C)[C@@H](F)Br

| product | reaction energy (kcal/mol) | kind |
|---|---|---|
| Br.CSC(=O)C(=N)/C(C)=C\F | 20.8 ± 0.8 | loss of hydrogen bromide |
| CS.C[C@H](C#N)[C@@H](F)Br.[C-]#[O+] | 20.1 ± 0.8 |  |
| C=[S+]/C([O-])=C(\N)[C@@H](C)[C@@H](F)Br | 41.1 ± 2.2 | [1,5] hydrogen shift |
| CSC(=O)/C(N)=C(/C)C(F)Br | 0.6 ± 0.8 | [1,3] hydrogen shift |
| CCC(F)Br.CSC(=O)C#N | 15.2 ± 0.8 |  |

# CC(C)=C(N)CNN

| product | reaction energy (kcal/mol) | kind |
|---|---|---|
| CC(C)=C(N)C=N.N | -18.6 ± 0.6 | loss of ammonia |
| CC(C)C(=N)CNN | -1.9 ± 0.6 | [1,3] hydrogen shift |
| C=N.CC(C)=C(N)N | -4.5 ± 0.6 |  |

# CN(C)OC1=C(Cl)CC1

| product | reaction energy (kcal/mol) | kind |
|---|---|---|
| CN(C)C1(Cl)CCC1=O | -52.5 ± 0.6 | [1,3] shift of a group |
| C=C(Cl)C(=C)ON(C)C | -7.0 ± 0.6 | ring opening |